Calculated reactions, lowest barriers found (gas phase, no zero-point energy; machine-learned potential)

reaction, reaction energy, barrier (kJ/mol)
C#CC(=C)[C@H](C)C1=C[C@@H]1C >> C#C[C@@]1(C)[C@H](C)[C@@]12C=C2C  49 ± 2  196 ± 2
C#CC(=C)[C@H](C)C1=C[C@@H]1C >> C#C[C@]12C[C@@H](C)C=C1[C@H]2C  -22 ± 2  232 ± 9
C=NC/C(=N\C#CC)NC >> C=N/C=C(/N=C=CC)NC  7 ± 3  200 ± 3
NC#C/N=C1/NCC1(F)[SiH3] >> NC([SiH3])=C=NC1=C(F)CN1  11 ± 3  142 ± 3
NC#C/N=C1/NCC1(F)[SiH3] >> N[C@H]1[C]N=C2NC[C@]2(F)[SiH2]1  48 ± 3  189 ± 9
NC#C/N=C1/NCC1(F)[SiH3] >> NC1=C=N[C@H]2NC[C@]2(F)[SiH2]1  23 ± 3  245 ± 3
NC#C/N=C1/NCC1(F)[SiH3] >> [NH-]C=C=NC1=[NH+]CC1(F)[SiH3]  75 ± 3  298 ± 3